Calculated relative energies of isomers, kcal/mol (gas phase, electronic energies; best shapes found; from a machine-learned potential, ±0.6 kcal/mol)

| isomer | energy |
|---|---|
| C[C@H]1N[C@@H](CN)OC1=O | 0 |
| CC(C=O)NC(=O)CN | 5 |
| CC(/N=C/CN)C(=O)O | 9 |
| C[C@H]1N[C@H]2CN[C@]1(O)O2 | 16 |
| CC1=C(O)OC(CN)N1 | 30 |

| isomer | energy |
|---|---|
| Nc1nc(O)ncc1S | 0 |
| Nc1nc(=O)[nH]cc1S | 1 |
| Nc1[nH]c(=O)ncc1S | 7 |
| NC1=NC(=O)N[C@H]2S[C@@H]12 | 14 |
| N=CC(S)C(=N)N=C=O | 35 |

| isomer | energy |
|---|---|
| Cc1ccc(-c2c[nH]c(=O)nc2N)cc1 | 0 |
| Cc1ccc(-c2cnc(=O)[nH]c2N)cc1 | 7 |
| CC1=C[C@H]2Nc3nc(=O)[nH]cc3[C@@H]2C=C1 | 33 |

| isomer | energy |
|---|---|
| C[C@H]1CC[C@](F)(Cl)[C@H]1C#N | 0 |
| CCC(C)/C(C#N)=C(\F)Cl | 19 |
| CCC1CN[C]/C1=C(/F)Cl | 55 |